Easiest reactions found, calculated (gas phase, no zero-point energy; reactants and products apart; from a machine-learned potential, ±0.8 kcal/mol)

C=CC(=C)C.O=CCO[N+](=O)[O-]

| product | barrier (kcal/mol) | reaction energy (kcal/mol) | kind |
|---|---|---|---|
| C=CC1(C)CON(OCC=O)O1 | 28 | -7 | [3+2] cycloaddition |
| C=C(C)C1CON(OCC=O)O1 | 31 | -6 | [3+2] cycloaddition |

COC(=O)CO[N+](=O)[O-].CS

| product | barrier (kcal/mol) | reaction energy (kcal/mol) | kind |
|---|---|---|---|
| COC(=O)CO.CS[N+](=O)[O-] | 39 | -23 |  |

C=C(C)CO[N+](=O)[O-].C=COC

| product | barrier (kcal/mol) | reaction energy (kcal/mol) | kind |
|---|---|---|---|
| C=C(C)CON1OCC(OC)O1 | 31 | -11 | [3+2] cycloaddition |

C=COC.CCO[N+](=O)[O-]

| product | barrier (kcal/mol) | reaction energy (kcal/mol) | kind |
|---|---|---|---|
| CCON1OCC(OC)O1 | 30 | -10 | [3+2] cycloaddition |

CCO[N+](=O)[O-].CN

| product | barrier (kcal/mol) | reaction energy (kcal/mol) | kind |
|---|---|---|---|
| CCO.CN[N+](=O)[O-] | 38 | -14 |  |

CN.CO[N+](=O)[O-]

| product | barrier (kcal/mol) | reaction energy (kcal/mol) | kind |
|---|---|---|---|
| CN[N+](=O)[O-].CO | 37 | -14 |  |
| CN[N+]([O-])(O)OC | 52 | 21 | addition |